Computed reactions and barriers (gas phase, no zero-point energy; products apart; ±0.6 kcal/mol)

reactant: COP(OC)(=[O:1])[O:2][CH2:3][NH2:4]
product: COP(OC)([OH:1])=[O:2].[CH2:3]=[NH:4]
bonds: broken O2–C3, N4–H5; formed O1–H5
barrier: 16.9 kcal/mol
reaction energy: +17.9 kcal/mol

reactant: CO[P:1](=O)(OC)[O:2][CH2:3][NH2:4]
product: CO[P:1](=O)(OC)[NH2:4].[O:2]=[CH2:3]
bonds: broken P1–O2, C3–N4; formed P1–N4
barrier: 61.1 kcal/mol
reaction energy: +23.6 kcal/mol

reactant: CO[P:2](OCN)(O[CH3:1])=[O:3]
product: CO[P:2]1(OCN)([OH:3])O[CH2:1]1
bonds: broken C1–H4; formed C1–P2, O3–H4
barrier: 71.6 kcal/mol
reaction energy: +50.8 kcal/mol

reactant: CO[P:1](=O)(OC)[O:2][CH2:3]N
product: CO[PH:1](=O)OC.N[CH:3]=[O:2]
bonds: broken P1–O2, C3–H4; formed P1–H4
barrier: 79.5 kcal/mol
reaction energy: +26.2 kcal/mol